Loss of hydrogen, calculated barrier and reaction energy (electronic energies, gas phase; products apart; closed-shell steps only; from a machine-learned potential, ±0.5 kcal/mol)

barrier, reaction energy in kcal/mol
C[BH2-][OH+]CN | CBOCN.[H][H] | 26 | -18
CSC[C@](C)(C[SiH2]O)[C@@H](C)O | CSC[C@]1(C)C[Si@@H](O)O[C@@H]1C.[H][H] | 38 | -16
C[C@H]([SiH3])[C@](C)(O)CO | C[C@@H]1[SiH2]OC[C@@]1(C)O.[H][H] | 43 | -10
C/C(=C\N)CNO | C=C(C=N)CNO.[H][H] | 68 | 32
S=CS | S=C=S.[H][H] | 74 | 5
OC=S | O=C=S.[H][H] | 79 | -1